Loss of fluoromethane: 6 computed examples (gas phase, no zero-point energy; products apart; closed-shell steps only; machine-learned potential, ±0.6 kcal/mol)

reaction energy, barrier in kcal/mol
CO[C@]1(F)C[C@@H](C)CS1 | CC1CSC(=O)C1.CF | 2.2 | 78.9
CCN(F)CC(O)O | C=NCC(O)O.CF | -16.7 | 84.3
CC(=O)N[C@H](O)[C@H](O)CF | CC(=O)NC(O)C=O.CF | 20.1 | 93.0
N#CC(O)(C#CCl)CF | CF.N#CC(=O)C#CCl | 16.2 | 105.8
OCC(O)CF | CF.O=CCO | 17.6 | 107.4
O[C@H](F)[C@H](O)CF | CF.O=CC(O)F | 21.2 | 111.0